Calculated start, saddle point and product (electronic energies, gas phase; ±1.2 kJ/mol)

CC([O-])CC(=O)O → C=C([O-])O.CC=O (dissociation)

Reactant (Å):
C -0.02 1.31 -0.99
C -0.53 -0.13 -1.15
O -1.67 -0.22 -1.81
C -0.69 -0.77 0.32
C 0.55 -0.80 1.11
O 1.48 -1.57 0.99
O 0.66 0.23 2.01
H 0.07 1.75 -1.98
H 0.96 1.38 -0.49
H -0.75 1.90 -0.43
H 0.32 -0.72 -1.58
H -1.47 -0.19 0.82
H -1.03 -1.79 0.14
H 1.55 0.14 2.37

Transition state (Å), 26 kJ/mol above it:
C -0.10 1.35 -1.04
C -0.53 -0.06 -1.39
O -1.61 -0.24 -1.99
C -0.74 -0.87 0.63
C 0.56 -0.84 1.17
O 1.52 -1.59 0.95
O 0.82 0.28 1.98
H 0.19 1.85 -1.97
H 0.75 1.35 -0.35
H -0.93 1.89 -0.60
H 0.30 -0.77 -1.52
H -1.48 -0.20 1.04
H -1.07 -1.81 0.24
H 1.76 0.18 2.15

Product (Å), at 7 kJ/mol:
C -0.30 1.29 -1.26
C -0.75 -0.04 -1.79
O -1.57 -0.17 -2.68
C -0.49 -1.19 1.53
C 0.70 -0.63 1.15
O 1.49 -0.93 0.22
O 1.10 0.50 1.91
H 0.77 1.37 -1.40
H -0.47 1.31 -0.18
H -0.83 2.09 -1.77
H -0.27 -0.91 -1.31
H -1.03 -0.80 2.38
H -0.85 -2.07 1.02
H 1.94 0.71 1.50

Bond lengths, start to saddle to product (Å; atoms in order): C2-C4 1.61, 2.19, 3.52